Computed reactions and their energies (gas phase, no zero-point energy; products apart; closed-shell steps only)

# CC/C=C/N=C=CO

| product | reaction energy (kJ/mol) | kind |
|---|---|---|
| CCCC1N=C1C=O | -8 ± 2 |  |
| CC/C=C/N=C/C=O | -106 ± 2 | [1,3] hydrogen shift |
| C=O.[C-]#[N+]/C=C/CC | 25 ± 2 | loss of formaldehyde |
| C=CCC.N#CC=O | -42 ± 2 |  |

# CC(=S)C1=NOC1

| product | reaction energy (kJ/mol) | kind |
|---|---|---|
| CC1=C(N=O)CS1 | 6 ± 2 | [1,5] shift of a group |
| C=O.CC(=S)C#N | -107 ± 2 | retro-[2+2] cycloaddition |
| C=C(S)C1=NOC1 | 21 ± 2 | [1,3] hydrogen shift |

# CCC/C(=N/O)SC

| product | reaction energy (kJ/mol) | kind |
|---|---|---|
| CCC/C(=[NH+]/[O-])SC | 42 ± 2 | [1,2] hydrogen shift |
| C.CCCC(=S)N=O | 148 ± 9 | loss of methane |